Isomers, calculated energies in kcal/mol (electronic energies, gas phase; best shapes found)

| isomer | energy |
|---|---|
| O=C=C=C1SCC=C1O | 0.0 |
| OC1=C=C2SCC=C2O1 | 27.8 ± 0.6 |
| O=C=CCSC#CC=O | 32.4 ± 0.6 |
| [O-]C#CC1=C(O)CC=[S+]1 | 41.3 ± 2.1 |
| [O-]C#Cc1[sH+]ccc1O | 50.2 ± 0.6 |

| isomer | energy |
|---|---|
| C/C(S)=C(/C)C1COCO1 | 0.0 |
| C=C(OCO)/C(C)=C(\C)S | 3.9 ± 0.7 |
| C=C(OCO)[C@]1(C)C[C@@H]1S | 12.5 ± 0.7 |

| isomer | energy |
|---|---|
| CCC(=O)OC1(O)CSCS1 | 0.0 |
| CCC(=O)OC(=O)SCSC | 1.4 ± 0.8 |
| C/C=C(\O)OC(=O)SCSC | 18.7 ± 0.8 |
| C/C=C(/O)OC(=O)SCSC | 20.8 ± 0.8 |

| isomer | energy |
|---|---|
| CC1=NCO[C@H]1[C@@H](C)C=O | 0.0 |
| CC1=COCNC(C)C1=O | 0.6 ± 0.7 |
| C=NC(C)/C(O)=C(\C)C=O | 6.8 ± 0.7 |
| C=N[C@H](C)C(=O)[C@@H](C)C=O | 7.7 ± 0.7 |
| C=N/C(C)=C(/O)C(C)C=O | 10.8 ± 0.7 |

| isomer | energy |
|---|---|
| O=C1C[C@H]2CC[C@@H]1[C@@H](O)C2 | 0.0 |
| O=CCC1CCCC(=O)C1 | 6.5 ± 0.4 |
| C[C@@H]1CC[C@H](C=O)C(=O)C1 | 7.3 ± 0.4 |
| OC1=C[C@H]2CC[C@@H]1[C@@H](O)C2 | 12.6 ± 0.4 |
| O=CCC1CCC=C(O)C1 | 15.9 ± 0.4 |

| isomer | energy |
|---|---|
| C#C/C(=C\C=C)C(=O)B(O)O | 0.0 |
| O=C(B(O)O)C1=C=CCC=C1 | 9.0 ± 0.8 |
| O=C(B(O)O)C1=C=C[C@H]2C[C@@H]12 | 39.8 ± 2.1 |

| isomer | energy |
|---|---|
| CC1(N)N=CCC1=O | 0.0 |
| C[C@]12N=CC[C@@]1(O)N2 | 19.9 ± 0.6 |
| CC1([NH3+])N=CC=C1[O-] | 20.5 ± 0.6 |
| CC1([O-])CC=[N+]=C1N | 33.5 ± 0.6 |

| isomer | energy |
|---|---|
| C=N/C=C\C(=C)C#N | 0.0 |
| C=NC=C=C(C)C#N | 14.1 ± 0.6 |
| C#CC(C)(C#N)N=C | 21.8 ± 0.6 |
| C=NC#CC(C)=C=N | 39.8 ± 0.6 |
| C=C(C#N)C1=CN1C | 52.8 ± 0.6 |

| isomer | energy |
|---|---|
| C=NC1=CC=CC1=O | 0.0 |
| C1=CC23ON2CC3=C1 | 68.3 ± 2.1 |
| C=NOC1=C=CC=C1 | 103.9 ± 2.1 |

| isomer | energy |
|---|---|
| C=NCCNCCO | 0.0 |
| CN1CCNCCO1 | 22.9 ± 0.6 |
| C[N+]1([O-])CCNCC1 | 26.9 ± 0.6 |
| C=CNCCONC | 32.4 ± 0.6 |